Loss of hydrogen, calculated reaction energy and barrier (electronic energies, gas phase; products apart, ions in contact; closed-shell steps only)

(reaction energy, barrier; kcal/mol)
- NCCC([SiH3])Cl → ClC1CCN[SiH2]1.[H][H]: 0.4 ± 0.4, 49.3 ± 0.5
- CCC(C)ON[SiH3] → CC1CC[SiH2]NO1.[H][H]: 12.2 ± 0.5, 79.4 ± 0.5
- C1COCNN1 → C1=NNCCO1.[H][H]: 18.8 ± 0.4, 97.4 ± 0.5
- CNC/C(C)=C/S → C=C(C=S)CNC.[H][H]: 32.7 ± 0.5, 57.7 ± 0.5
- O=C(O)C(=O)C[SiH3] → O=C1C[SiH2]OC1=O.[H][H]: 0.3 ± 0.5, 55.1 ± 0.5
- CCC(C)(C)C(O)F → CC1(C)CCOC1F.[H][H]: 25.9 ± 0.6, 111.6 ± 0.6
- COC1NCCO1 → COC1=NCCO1.[H][H]: 18.1 ± 0.5, 84.9 ± 0.5
- C[BH2-][NH2+]CS(C)=O → CBNCS(C)=O.[H][H]: -4.0 ± 0.5, 37.8 ± 0.5
- CN=C1CCC1 → C=NC1=CCC1.[H][H]: 39.2 ± 0.4, 68.8 ± 0.4
- CC(C)C=[SH+] → CC(C)C#[S+].[H][H]: 25.9 ± 0.3, 69.0 ± 2.0
- CC(=O)[NH2+]C[SiH3] → CC(=O)[NH+]1C[SiH2]1.[H][H]: 26.8 ± 0.4, 49.2 ± 0.4
- CC(C)C1=C([O-])OC(=O)C1N → CC(C)C1=C([O-])OC(=O)C1=N.[H][H]: 7.6 ± 0.8, 69.8 ± 2.2